Easiest reactions found, calculated (gas phase, electronic energies; reactants and products apart; closed-shell steps only)

# C=C1CP1CS.N=C/C=N/CS
* NC(/C=N/CS)CC1=CP1CS, energy change -67 ± 4 kJ/mol   barrier 132 ± 4 kJ/mol  (addition)

---

# NC[SiH]1POC(O)=C1[SiH3]
* NC[SiH](PO)C([SiH3])=C=O, energy change 1 ± 3 kJ/mol   barrier 190 ± 3 kJ/mol
* NC[Si@@H]1[P-]OC(=[OH+])[C@@H]1[SiH3], energy change 97 ± 3 kJ/mol   barrier 194 ± 3 kJ/mol  (hydrogen shift)
* NC/[Si](P)=C(\[SiH3])C(=O)O, energy change 50 ± 3 kJ/mol   barrier 208 ± 3 kJ/mol
* OC1=C[SiH](CN[SiH3])PO1, energy change -22 ± 3 kJ/mol   barrier 234 ± 3 kJ/mol
* O[C@@]12NC[Si@@H](PO1)[C@H]2[SiH3], energy change 16 ± 3 kJ/mol   barrier 245 ± 3 kJ/mol
* C=N.OC1OP[SiH]=C1[SiH3], energy change 241 ± 3 kJ/mol   barrier 313 ± 3 kJ/mol

---

# C#C[C@@](C)(Cl)[C@@](C)(O)P
* C=C=C(C)Cl.CC(=O)P, energy change 35 ± 3 kJ/mol   barrier 190 ± 3 kJ/mol
* C#CC(=C)C(C)(O)P.Cl, energy change 62 ± 3 kJ/mol   barrier 191 ± 3 kJ/mol  (loss of hydrogen chloride)
* C=C=C(C)Cl.CC(O)=P, energy change 54 ± 3 kJ/mol   barrier 201 ± 3 kJ/mol
* C#CC(C)(Cl)C(C)=O.P, energy change 40 ± 3 kJ/mol   barrier 221 ± 3 kJ/mol
* C#CC(C)(Cl)C(C)=P.O, energy change 49 ± 3 kJ/mol   barrier 225 ± 3 kJ/mol  (loss of water)
* C=C(O)P.C=C=C(C)Cl, energy change 82 ± 3 kJ/mol   barrier 258 ± 3 kJ/mol

---

# C/C(=C/F)CS.N=C(CS)CCl
* CC(CF)(CS)N/C(=C\Cl)CS, energy change -52 ± 4 kJ/mol   barrier 173 ± 4 kJ/mol  (addition)
* C[C@@H](CS)[C@H](F)N/C(=C\Cl)CS, energy change -89 ± 4 kJ/mol   barrier 182 ± 4 kJ/mol  (addition)
* C[C@@H](CS)[C@H](F)SCC(=N)CCl, energy change -100 ± 4 kJ/mol   barrier 203 ± 4 kJ/mol  (addition)
* C[C@@H](CS)[C@H](F)[C@@H](Cl)C(=N)CS, energy change -101 ± 4 kJ/mol   barrier 349 ± 4 kJ/mol  (addition)
* C[C@@H](CS)[C@H](F)[C@@H](S)C(=N)CCl, energy change -88 ± 4 kJ/mol   barrier 350 ± 4 kJ/mol  (addition)

---

# CO/C(=N/C#N)ON
* COc1nc(=N)[nH]o1, energy change -66 ± 2 kJ/mol   barrier 228 ± 2 kJ/mol

---

# CC(ON)OC(=O)N=S
* C=CON.O=C(O)N=S, energy change 96 ± 9 kJ/mol   barrier 148 ± 9 kJ/mol
* C[C@@H](ON)O[C@]12N=S1O2, energy change 68 ± 9 kJ/mol   barrier 156 ± 9 kJ/mol
* CC=O.NOC(=O)N=S, energy change 65 ± 9 kJ/mol   barrier 219 ± 9 kJ/mol  (loss of acetaldehyde)

---

# CCCC(N)ON=C=S
* CCCC(N)=O.N#CS, energy change -193 ± 3 kJ/mol   barrier 123 ± 3 kJ/mol
* CCCC(N)OSC#N, energy change -107 ± 3 kJ/mol   barrier 150 ± 9 kJ/mol  ([1,3] shift of a group)
* CCCC=N.O=NC=S, energy change 173 ± 9 kJ/mol   barrier 236 ± 3 kJ/mol
* CC/C=C/N.O=NC=S, energy change 180 ± 9 kJ/mol   barrier 241 ± 9 kJ/mol

---

# C/N=C(\OC#CBr)OCO
* C=O.CNC(=O)OC#CBr, energy change -13 ± 3 kJ/mol   barrier 62 ± 3 kJ/mol  (loss of formaldehyde)
* CN(CO)C(=O)OC#CBr, energy change -87 ± 3 kJ/mol   barrier 214 ± 3 kJ/mol  ([1,3] shift of a group)

---

# CN1BC1C#N.OC(O)=CF
* CN1B[C@@H]1C(=N)[C@@H](F)C(=O)O, energy change -143 ± 3 kJ/mol   barrier 67 ± 3 kJ/mol  (addition)
* CN1BC1=C=NC(O)(O)CF, energy change 32 ± 3 kJ/mol   barrier 189 ± 3 kJ/mol  (addition)

---

# CCSC(N)(O)Cl
* CCSC(N)=O.Cl, energy change -47 ± 2 kJ/mol   barrier 37 ± 2 kJ/mol  (loss of hydrogen chloride)
* CCSC(=N)O.Cl, energy change 21 ± 2 kJ/mol   barrier 65 ± 2 kJ/mol  (loss of hydrogen chloride)
* CCSC(=O)Cl.N, energy change -7 ± 2 kJ/mol   barrier 162 ± 2 kJ/mol  (loss of ammonia)
* CCS.NC(=O)Cl, energy change -17 ± 2 kJ/mol   barrier 164 ± 2 kJ/mol
* CCS.N=C(O)Cl, energy change 53 ± 2 kJ/mol   barrier 230 ± 2 kJ/mol

---

# C=N/C=C(/C)N.N=CSC(=O)O
* C=N/C=C(/C)NC=N.O=C(O)S, energy change -4 ± 4 kJ/mol   barrier 164 ± 4 kJ/mol
* C=N[C@@H](O[C@H](O)SC=N)C(=C)N, energy change 95 ± 4 kJ/mol   barrier 271 ± 4 kJ/mol  (addition)

---

# C[C@@H]1C[C@@H]1C=C1C=CC(=[NH2+])C=C1
* C[C@@H]1C[C@@H]1/C=C1/C=CC(=N)C[CH+]1, energy change 208 ± 4 kJ/mol   barrier 360 ± 4 kJ/mol  ([1,3] hydrogen shift)